Calculated reactions (gas phase, electronic energies; relative to separate molecules; ±0.8 kcal/mol)

reactant: CN(F)C(N)=O.ClCC1CC=N1
product: CN(F)[C@@](N)(O)N1C=C[C@@H]1CCl
barrier: 53.2 kcal/mol

reactant: CN(F)C(N)=O.ClCC1CC=N1
product: CN(F)[C@@](N)(O)[C@@H]1CC(CCl)=N1
barrier: 59.4 kcal/mol

reactant: CN(F)C(N)=O.ClCC1CC=N1
product: CN(F)C(N)=O.[C-]#[N+]C(C)CCl
barrier: 93.2 kcal/mol

---

reactant: C=CC1(C)CCC=C1F
product: C[C@@H]1[C@]2(C)CC=C[C@]12F
barrier: 47.7 kcal/mol

reactant: C=CC1(C)CCC=C1F
product: C#C.CC1=C(F)CCC1
barrier: 71.1 kcal/mol

reactant: C=CC1(C)CCC=C1F
product: C=CC1CCC=C(F)C1
barrier: 134.1 kcal/mol

---

reactant: Oc1oc(S)c2c1C(F)CC2
product: F.O=C1OC(S)=C2CCC=C12
barrier: 34.2 kcal/mol

reactant: Oc1oc(S)c2c1C(F)CC2
product: O=C(O)C1=C(C=S)CCC1F
barrier: 44.6 kcal/mol

reactant: Oc1oc(S)c2c1C(F)CC2
product: O=C=C1/C(=C(\O)S)CCC1F
barrier: 60.3 kcal/mol

reactant: Oc1oc(S)c2c1C(F)CC2
product: OC(O)=C1C(=C=S)CCC1F
barrier: 61.0 kcal/mol

reactant: Oc1oc(S)c2c1C(F)CC2
product: O[C@@H]1OC(=S)C2=C1[C@H](F)CC2
barrier: 71.2 kcal/mol